Computed reactions, easiest found (gas phase, electronic energies; reactants and products apart; ±1.8 kJ/mol)

# CO[SiH2]Cl.CS
  CO[SiH](Cl)SC.[H][H]   ΔE -50 kJ/mol, Ea = 186 kJ/mol
  CO.SC[SiH2]Cl   ΔE +104 kJ/mol, Ea = 274 kJ/mol
  CO[SiH](Cl)CS.[H][H]   ΔE +9 kJ/mol, Ea = 305 kJ/mol